Calculated reactions, lowest barriers found (gas phase, electronic energies; reactants and products apart)

{"reactant": "CC#COCC(C)=O", "reactions_kj_mol": [{"product": "C=C(C)OC(C)=C=O", "barrier": 151, "reaction_energy": -52, "error": 2, "type": "[3,3] sigmatropic shift"}, {"product": "CC1[C]OCC(=O)C1", "barrier": 246, "reaction_energy": 32, "error": 9}, {"product": "CC=C=O.O=C1CC1", "barrier": 250, "reaction_energy": 43, "error": 2}, {"product": "C/C=C1/OC=C(C)O1", "barrier": 262, "reaction_energy": -117, "error": 2}, {"product": "CC(=O)CC(C)=C=O", "barrier": 277, "reaction_energy": -167, "error": 1, "type": "[1,3] shift of a group"}, {"product": "CC#CO/C=C(\\C)O", "barrier": 291, "reaction_energy": 54, "error": 1, "type": "[1,3] hydrogen shift"}, {"product": "C=C(O)COC#CC", "barrier": 294, "reaction_energy": 46, "error": 2, "type": "[1,3] hydrogen shift"}]}

* * *

{"reactant": "C#CCNC=S.CC1=CCCP1", "reactions_kj_mol": [{"product": "C=C(CNC=S)C1CCP=C1C", "barrier": 116, "reaction_energy": -174, "error": 4, "type": "addition"}, {"product": "C#CCN[C@H](S)[C@@H]1CCPC1=C", "barrier": 149, "reaction_energy": -6, "error": 4, "type": "addition"}, {"product": "C#CC/N=C/SC1(C)CCCP1", "barrier": 154, "reaction_energy": -43, "error": 4, "type": "addition"}, {"product": "C=C(CNC=S)C1CCPC1=C", "barrier": 158, "reaction_energy": -155, "error": 4, "type": "addition"}]}